Computed reactions and their energies (electronic energies, gas phase; relative to separate molecules; products apart, ions in contact)

# C=CC(C)(CC)CN(C)[SiH3]
* CC[C@@]1(C)CN(C)[SiH2][C@H]1C, energy change -1.11 ± 0.03 eV
* C/C=C(\C)CN(C)[SiH3].C=C, energy change 0.95 ± 0.03 eV
* C=CC(C)(C)CC.C=N[SiH3], energy change 0.69 ± 0.03 eV

# C#C/C(O)=N\C(C)=C/OC
* COC1C=C=C(O)N=C1C, energy change 0.48 ± 0.03 eV

# COC/[O+]=C(\C)[SiH3]
* C=O.C=[O+]C(C)[SiH3], energy change 0.68 ± 0.02 eV
* C=C([SiH3])OC[OH+]C, energy change 0.71 ± 0.02 eV
* CC1=[O+]COC1.[SiH4], energy change 0.28 ± 0.02 eV

# C[C@@]1(N=O)C[C@](F)(Cl)O1
* C/C(CC(=O)F)=[N+](\[O-])Cl, energy change -0.36 ± 0.03 eV
* CC1(N=O)C=C(F)O1.Cl, energy change 1.31 ± 0.03 eV
* C=C(C)N=O.O=C(F)Cl, energy change 0.04 ± 0.03 eV

# C=C1COC(=C=O)/C1=C\C
* C=C1COC2=C1C(C)C2=O, energy change 0.01 ± 0.02 eV
* C=CC1=COCC1=C.[C-]#[O+], energy change -0.60 ± 0.02 eV
* C=C1COC2=C1CCC2=O, energy change -1.45 ± 0.02 eV

# C=C[C@@H](C(=C)Cl)[C@H](C)N
* C=C(Cl)/C=C/C.CC=N, energy change 0.59 ± 0.03 eV
* C=C/C=C(\C)Cl.CC=N, energy change 0.58 ± 0.03 eV
* C=C(Cl)/C=C/C.C=CN, energy change 0.72 ± 0.03 eV
* C=C/C=C(\C)Cl.C=CN, energy change 0.72 ± 0.03 eV
* C[C@H](N)[C@H]1[C@H]2CC[C@@]12Cl, energy change 0.77 ± 0.03 eV
* CC(N)C1=C(Cl)CCC1, energy change -0.88 ± 0.03 eV
* C#C[C@H](C=C)[C@H](C)N.Cl, energy change 1.36 ± 0.03 eV
* C=C=C(C=C)C(C)N.Cl, energy change 1.14 ± 0.03 eV
* C.C=CC(C=N)C(=C)Cl, energy change 0.80 ± 0.03 eV

# CN1CN1N.N=C=C1NN1
* CN(CN=N)C1([C]N)NN1, energy change -1.99 ± 0.03 eV

# COC1=C(C)[C@@H](S)[C@@H]1C
* C/C=C(OC)/C(C)=C/S, energy change -0.19 ± 0.03 eV
* C/[O+]=C1/[C@@H](C)[C@H]([S-])[C@H]1C, energy change 1.95 ± 0.09 eV
* CO[C@H]1[C@@H](C)[C@@H]2S[C@]12C, energy change 0.10 ± 0.03 eV
* COC1=C(C)C=C1C.S, energy change 2.42 ± 0.03 eV
* CC/C(OC)=C(/C)C=S, energy change -0.33 ± 0.03 eV